Calculated reactions (gas phase, no zero-point energy; relative to the pair in contact; products in contact; machine-learned potential, ±0.4 kcal/mol)

O=[N+:2]=[O:3].OC#[N:1]>>[O+]#[N:2].[OH+]=C=[N:1][O-:3]
broken N2–O3; formed N1–O3
barrier 43.0 kcal/mol   ΔE = +17.5 kcal/mol

C(#[N:1])[OH:2].O=[N+:4]=[O:3]>>O=[N+:4]([N:1]=C=[O:2])[OH:3]
broken O2–H5; formed N1–N4, H5–O3
barrier 55.6 kcal/mol   ΔE = -4.1 kcal/mol


F[C:1]#[N:2].[CH2:3]=[O+:4][CH3:5]>>F[CH:1]=[N+:2]=[CH2:3].[O:4]=[CH2:5]
broken C3–O4, C5–H6; formed C1–H6, N2–C3
barrier 20.5 kcal/mol   ΔE = -10.9 kcal/mol

C[O+:4]=[CH2:3].F[C:1]#[N:2]>>C[O+:4]1[C:1](F)=[N:2][CH2:3]1
formed C1–O4, N2–C3
barrier 26.1 kcal/mol   ΔE = +10.6 kcal/mol

C=[O+:2][CH3:3].FC#[N:1]>>C=[O:2].FC#[N+:1][CH3:3]
broken O2–C3; formed N1–C3
barrier 53.5 kcal/mol   ΔE = -0.7 kcal/mol